Calculated reactions, lowest barriers found (gas phase, electronic energies; products apart; closed-shell steps only)

# C[C@H](S)C[C@H](CS)CNN
- C[C@H](S)C[C@H]1CNSC1.N: energy change -0.57 ± 0.03 eV, Ea = 2.91 ± 0.09 eV
- C=S.CC(S)CCCNN: energy change +1.24 ± 0.03 eV, Ea = 3.59 ± 0.03 eV
- C.NNCC(CS)CC=S: energy change +0.91 ± 0.03 eV, Ea = 3.99 ± 0.09 eV
- C=NN.CC(S)CCCS: energy change +0.63 ± 0.03 eV, Ea = 4.59 ± 0.03 eV